Hydrogen transfer between molecules: 4 computed examples (gas phase, electronic energies; relative to the pair in contact; products in contact; from a machine-learned potential, ±3 kJ/mol)

barrier, reaction energy in kJ/mol
C=[N+]([O-])[O-].FCc1cccs1 → C[N+](=O)[O-].FCc1[c-]ccs1: 122, 117
C=[N+]([O-])[O-].CP(C)C=O → C=P(C)=C[O-].C[N+](=O)[O-]: 128, 103
C=NC[N+](=O)[O-].C=[N+]([O-])[O-] → C#[N+]CN([O-])[O-].C[N+](=O)[O-]: 154, 133
C=[N+]([O-])O.O/C=C\[S-] → C=[N+]([O-])[O-].OCC=S: 97, 56